Calculated reactions and barriers (gas phase, no zero-point energy; reactants and products apart; closed-shell steps only; from a machine-learned potential)

C[CH:1]=C1CS[CH2:2]1.PNC[CH:3]=[S:4]>>C[CH:1](C1=[CH:2]SC1)[S:4][CH2:3]CNP
broken C2-H5; formed C1-S4, H5-C3
ΔE = -94 ± 3 kJ/mol   barrier 86 ± 3 kJ/mol

C[CH:1]=[C:2]1CSC1.PNC[CH:3]=S>>C[CH:1]([CH:2]1CSC1)[C:3](=S)CNP
broken C3-H4; formed C1-C3, C2-H4
ΔE = -117 ± 3 kJ/mol   barrier 142 ± 3 kJ/mol

C[CH:1]=C1C[S:3][CH2:2]1.PNC[CH:4]=[S:5]>>C[C@H:1]1C(=[CH2:2])C[S:3][S:5][C@@H:4]1CNP
broken C2-S3; formed C1-C4, S3-S5
ΔE = -198 ± 3 kJ/mol   barrier 162 ± 9 kJ/mol

---

C[C@:1]1([OH:2])[C@H]2O[C@H]2CC[S:3]1>>C[C:1]([C@H]1O[C@H]1CC[SH:3])=[O:2]
broken C1-S3, O2-H4; formed S3-H4
ΔE = 40 ± 3 kJ/mol   barrier 211 ± 3 kJ/mol

C[C@@]1(O)SCC[C@@H:1]2[O:2][C@H:3]12>>CC1(O)SCC[CH2:1][C:3]1=[O:2]
broken C1-O2, C3-H4; formed C1-H4
ΔE = -105 ± 3 kJ/mol   barrier 247 ± 9 kJ/mol

C[C@@]1(O)SCC[C@@H:1]2[O:2][C@H:3]12>>CC1(O)SCC[C:1](=[O:2])[CH2:3]1
broken C1-H4, O2-C3; formed C3-H4
ΔE = -108 ± 3 kJ/mol   barrier 288 ± 9 kJ/mol

---

C[C@@H]1ON(C)[C@@H](C)C([SH:2])=[CH:1]1>>C[C@@H]1ON(C)[C@@H](C)C(=[S:2])[CH2:1]1
broken S2-H3; formed C1-H3
ΔE = -13 ± 3 kJ/mol   barrier 244 ± 3 kJ/mol

C[C@H]1C(S)=C[C@H](C)[O:3][N:1]1[CH3:2]>>C[C@@H](/C(S)=C\[C@H](C)[OH:3])[N:1]=[CH2:2]
broken N1-O3, C2-H4; formed O3-H4
ΔE = -80 ± 3 kJ/mol   barrier 256 ± 3 kJ/mol

C[C@H]1C(S)=C[C@H:1](C)O[N:2]1C>>CC1[C-](S)C=[C:1](C)O[NH+:2]1C
broken C1-H3; formed N2-H3
ΔE = 216 ± 3 kJ/mol   barrier 266 ± 3 kJ/mol

C[C@H]1C=C(S)[C@H:1]([CH3:2])[N:3](C)[O:4]1>>C[C@H]1C=C(S)[C@H:1]([N:3](C)[CH3:2])[O:4]1
broken C1-C2, N3-O4; formed C1-O4, C2-N3
ΔE = -116 ± 3 kJ/mol   barrier 348 ± 3 kJ/mol

---

O=[C:3](C#[C:4]/C=C1/CO1)[CH2:2][NH2:1]>>O=[C:3]=C=[CH:4]/C=C1/CO1.[NH:1]=[CH2:2]
broken N1-H5, C2-C3; formed C4-H5
ΔE = 114 ± 3 kJ/mol   barrier 208 ± 3 kJ/mol

NCC(C#C/C=[C:2]1/CO1)=[O:1]>>NCC1=C=C=C[C:2]2(CO2)[O:1]1
formed O1-C2
ΔE = 165 ± 3 kJ/mol   barrier 226 ± 3 kJ/mol

---

CC[C:3](C)(C(C)(C)O)[O:2][CH2:1]C>>CC[CH:3](C)C(C)(C)O.C[CH:1]=[O:2]
broken C1-H4, O2-C3; formed C3-H4
ΔE = 30 ± 2 kJ/mol   barrier 369 ± 9 kJ/mol

CCO[C:1](C)(CC)[C:2](C)(C)[OH:3]>>CCO[CH:1](C)CC.C[C:2](C)=[O:3]
broken C1-C2, O3-H4; formed C1-H4
ΔE = 40 ± 2 kJ/mol   barrier 380 ± 2 kJ/mol

CCOC(C)(CC)[C:1](C)([CH3:2])[OH:3]>>CCOC(C)(CC)[C:1](C)=[O:3].[CH4:2]
broken C1-C2, O3-H4; formed C2-H4
ΔE = 31 ± 2 kJ/mol   barrier 388 ± 2 kJ/mol

---

COC(C#C[PH2:2])=[O:1]>>COC(=C=C=[PH:2])[OH:1]
broken P2-H3; formed O1-H3
ΔE = 89 ± 2 kJ/mol   barrier 207 ± 2 kJ/mol

COC(=O)[C:1]#[C:2][PH2:3]>>COC(=O)[C:1]1=[PH:3]=[CH:2]1
broken P3-H4; formed C1-P3, C2-H4
ΔE = 11 ± 2 kJ/mol   barrier 211 ± 9 kJ/mol

O=[C:3](C#[C:4]P)[O:2][CH3:1]>>O=[C:3]=C=[CH:4]P.[CH2:1]=[O:2]
broken C1-H5, O2-C3; formed C4-H5
ΔE = 150 ± 2 kJ/mol   barrier 250 ± 2 kJ/mol

O=C(O[CH3:1])[C:2]#CP>>O=C1O[CH2:1][CH:2]1C#[PH2]
broken C1-H3; formed C1-C2, C2-H3
ΔE = 169 ± 2 kJ/mol   barrier 312 ± 9 kJ/mol

---

CO[C:1]1=C[O:2][C@@H:3](C)[C@H]1C>>CO[C@:1]1(C=[O:2])[C@H](C)[C@@H:3]1C
broken O2-C3; formed C1-C3
ΔE = 30 ± 2 kJ/mol   barrier 252 ± 9 kJ/mol

COC1=C[O:1][C@@H:2](C)[C@H:3]1C>>CO/C(C=[O:1])=[C:3](\C)[CH2:2]C
broken O1-C2, C3-H4; formed C2-H4
ΔE = -1 ± 2 kJ/mol   barrier 290 ± 2 kJ/mol

---

C=[CH:1][C:2](Cl)(OC(C)C)[Br:3]>>C=[C:1]=[C:2](Cl)OC(C)C.[BrH:3]
broken C1-H4, C2-Br3; formed Br3-H4
ΔE = 148 ± 3 kJ/mol   barrier 181 ± 3 kJ/mol

C=[CH:1][C:2](Br)(OC(C)C)[Cl:3]>>C=[C:1]=[C:2](Br)OC(C)C.[ClH:3]
broken C1-H4, C2-Cl3; formed Cl3-H4
ΔE = 140 ± 3 kJ/mol   barrier 203 ± 3 kJ/mol

C=C[C:1](Cl)([Br:2])[O:3][CH:4](C)C>>C=C[C:1](Cl)=[O:3].C[CH:4](C)[Br:2]
broken C1-Br2, O3-C4; formed Br2-C4
ΔE = -21 ± 3 kJ/mol   barrier 206 ± 3 kJ/mol

C=C[C:1](Br)([Cl:2])[O:3][CH:4](C)C>>C=C[C:1](Br)=[O:3].C[CH:4](C)[Cl:2]
broken C1-Cl2, O3-C4; formed Cl2-C4
ΔE = -17 ± 3 kJ/mol   barrier 225 ± 3 kJ/mol

C[CH:4](C)[O:3][C:2](Cl)(Br)C=[CH2:1]>>C[C:4](C)=[O:3].Cl/[C:2](Br)=C\[CH3:1]
broken C2-O3, C4-H5; formed C1-H5
ΔE = 19 ± 3 kJ/mol   barrier 232 ± 3 kJ/mol